Isomers by computed energy, kcal/mol (gas phase, electronic energies; best shapes found; from a machine-learned potential)

O=Cc1cc[nH]c(=O)c1 < O=Cc1ccnc(O)c1 < O=CC1=CC=NC(=O)C1 < O=C[C@@H]1[C@H]2C=NC(=O)[C@@H]12 < O=C=C1C=CNC(O)=C1
0.0, 0.2 ± 0.6, 23.6 ± 0.6, 34.9 ± 0.6, 37.0 ± 0.6

---

CC[C@@](F)(OBr)O[C@H](C)Br < CCO[C@@](F)(OBr)[C@H](C)Br < CC[C@@](OF)(OBr)[C@H](C)Br < CC[C@@]([O-])(OBr)[C@H](C)[Br+]F
0.0, 4.8 ± 0.7, 82.3 ± 0.7, 113.0 ± 2.1

---

CC(=O)C1C(=O)C=COC1=O < CC(=O)Oc1cc(=O)cco1 < C=C(O)Oc1cc(=O)cco1 < CC(=O)OC1=CC(O)=C=CO1
0.0, 1.5 ± 0.4, 26.8 ± 0.5, 46.7 ± 0.4

---

CC1(C(=O)O)CC/C1=N/O < CC1=C(NOC(=O)O)CC1 < C[C@@]1(C(=O)O)CC[C@H]1N=O < CC12CCC1=NOC2(O)O
0.0, 12.1 ± 0.7, 16.3 ± 0.7, 19.3 ± 0.7

---

C[C@@H]1OCC[C@H]1CS < C[C@H](O)[C@@H]1CS[C@H]1C < C[C@H](O)[C@@H]1CS[C@@H]1C < C=C[C@@H](CS)[C@H](C)O < C[C@@H]1O[C@H](C)[C@H]1CS < C[C@@H]1O[C@@H](C)C1CS
0.0, 4.2 ± 0.6, 5.2 ± 0.6, 9.4 ± 0.6, 12.9 ± 0.6, 14.3 ± 0.6

---

C/C=C/C(=S)N(C)C < C=CCC(=S)N(C)C < CN(C)C(=S)C1CC1 < C/N=C(/SC)C1CC1 < C=[N+](C)/C([S-])=C/CC < CN(C)[C@@]1(S)[C@@H]2C[C@@H]21
0.0, 3.3 ± 0.6, 7.1 ± 0.6, 13.4 ± 0.6, 30.2 ± 0.6, 44.5 ± 0.6

---

O/N=C\C1=C=CNCC1 < [O-][N+]1=CC2=C1CNCC2 < O=NC1C2=C1CNCC2 < [O-]/[NH+]=C1C2=C/1CNCC2 < [O-]NC1C2=C1CC[NH+]=C2
0.0, 20.8 ± 0.7, 25.4 ± 0.7, 34.3 ± 0.7, 47.2 ± 2.3

---

CN1SCOC1(C)NS < CNSCO/N=C(/C)S < CNSCONC(C)=S < CN1SCONC1(C)S < C=NC(C)(S)NOCS < CN1SCO[NH2+]C1(C)[S-] < C[NH+]1SCONC1(C)[S-]
0.0, 20.5 ± 0.6, 25.4 ± 0.7, 26.1 ± 0.6, 29.3 ± 0.6, 44.1 ± 0.6, 45.1 ± 0.6

---

C=CCB(C)C#N < CB(C#N)C1CC1 < C[B-]1=CCC[N+]#C1
0.0, 0.2 ± 0.5, 40.7 ± 0.5

---

NC(=O)C(O)(Cl)Br < O[C@]1(Cl)O[C@@H]1NBr < [O-]/[NH+]=C\C(O)(Cl)Br < O[C@@]1(Br)NO[C@H]1Cl < O[C@@](Cl)(Br)[C@H]1NO1 < O[C@]1(Cl)N[C@H]1OBr
0.0, 56.2 ± 0.5, 67.0 ± 0.5, 68.7 ± 0.5, 70.5 ± 0.5, 74.7 ± 0.5